Easiest reactions found, calculated (electronic energies, gas phase; products apart; machine-learned potential, ±3 kJ/mol)

C/N=C(\C)NC(C)(N)SC

| product | barrier (kJ/mol) | reaction energy (kJ/mol) |
|---|---|---|
| CNC(C)=N.CSC(C)=N | 121 | +32 |
| CN/C(C)=N\C(C)(N)SC | 213 | -4 |
| C.C/N=C(C)/N=C(\N)SC | 324 | +13 |